Addition, calculated (electronic energies, gas phase; relative to separate molecules; closed-shell steps only)

(reaction energy; kcal/mol)
CNC#CC=S.Oc1ccco1 | CN=C=C(C=S)C1(O)CC=CO1 | -29.8 ± 0.9
C1SN=C2SC12.OC1(Br)CC=N1 | O[C@]1(Br)C[C@@H](N2SCC3=C2S3)N1 | +3.7 ± 0.8
C=C(F)NCC.CSCO[SiH3] | CCNC(F)C[SiH2]OCSC | -33.3 ± 0.8
C=C1CPC1=C.C=C1NC1OC | C=C1PC[C@H]1CN1C(=C)[C@@H]1OC | -20.5 ± 0.8
N=C(O)CO.OC1C=C1CBr | N[C@](O)(CO)[C@@]1(CBr)C=C1O | -14.7 ± 0.8
C/N=C(\Cl)OCl.FC1=NC1Br | CN([C@H](Cl)OCl)[C@@]1(F)N=C1Br | -20.7 ± 0.8
CN(O)SC=N.O=NCC(=O)Cl | CN(OC(O)(Cl)CN=O)SC=N | -8.5 ± 0.8
CC1=CC(F)C1.NC1=CC=NC1 | C=C1C[C@H](F)[C@H]1[C@@H]1C=NC[C@H]1N | -13.4 ± 0.8
C/N=C(\C)C1=COO1.C=C(C)CN=O | C/N=C(\C)C1(C/C(C)=C\N=O)COO1 | -32.2 ± 1.0
CC#CNSC.CN(O)C1CN1 | C/C=C(\NSC)ON(C)C1CN1 | -36.1 ± 0.8
C=N/C(P)=C/O.CCC12CP1C2 | OC/C(P)=N\CCCC12CP1C2 | -16.5 ± 0.8
CC(N)O[SiH3].FC1C=CN=C1 | C[C@H](N)O[SiH2]N1C=C[C@H](F)C1 | -52.2 ± 0.8
CC1=CC(F)C1.NC1=CC=NC1 | C=C1C[C@H](F)[C@@H]1[C@@]1(N)CC=NC1 | -14.9 ± 0.8
C=CCC1=NC1.NCCCCl | ClCCCNCCCC1=NC1 | -18.9 ± 0.8
C=C(N)C(=O)F.OCCC(F)Cl | C=C(N)[C@](O)(F)OCC[C@@H](F)Cl | -4.2 ± 0.8
CC(=O)C(O)O.COC=C=C=O | COC=C=C(O)OC(C)=C(O)O | +14.7 ± 0.5
CSN(C)C=N.N[C@H]1[C@@H](N)[C@@H]1S | CSN(C)[C@H](N)S[C@@H]1[C@@H](N)[C@H]1N | -7.7 ± 0.8
C=C=C(O)CN.CC1C=CC=N1 | C=C(C(=O)CN)[C@H]1C=N[C@@H](C)C1 | -45.1 ± 0.8
NC(=O)/C=C/C=O.[CH2-][S+](C)C | C[S+](C)CC(C=O)/C=C(/N)[O-] | -17.8 ± 0.8
NC(=O)/C=C/C=O.[CH2-][S+](C)C | C[S+](C)CC(/C=C/[O-])C(N)=O | -20.2 ± 0.8
CC1(C)CC1S.N=C/C(Cl)=C\O | CC1(C)CC1SNC/C(Cl)=C\O | -1.1 ± 0.8
C#CC#CCBr.FC1=C(CS)P1 | FC1=PC1(/C=C/C#CCBr)CS | -47.1 ± 0.8
CC#CNSC.CN(O)C1CN1 | CSN[C][C@H](C)ON(C)[C@@H]1CN1 | +1.7 ± 0.8
C=CC=C=C=N.N/N=C\C(=O)S | C=C/C=C(/[C-]=N)[NH2+]/N=C\C(=O)S | +28.3 ± 2.2
C=N/C(S)=C\C.[BH2-]1CC1C1=[NH+]C1 | C=N[C@H](S)[C@H](C)[N+]1=C([C@@H]2[BH2-]C2)C1 | -15.7 ± 0.8